Lowest calculated barriers found (gas phase, no zero-point energy; products apart; closed-shell steps only; machine-learned potential, ±0.7 kcal/mol)

**C[C@](N)(F)[C@]12ON=C[C@H]1S2**

| product | reaction energy (kcal/mol) | barrier (kcal/mol) |
|---|---|---|
| CC(N)(F)c1oncc1S | -13.7 | 40.0 |
| C=C(N)[C@]12ON=C[C@H]1S2.F | 17.9 | 41.8 |
| CC(=N)[C@]12ON=C[C@H]1S2.F | 15.8 | 44.2 |


**CCC1C/C(=C(/C)Cl)CB1C**

| product | reaction energy (kcal/mol) | barrier (kcal/mol) |
|---|---|---|
| C=C=C1CB(C)C(CC)C1.Cl | 32.8 | 64.4 |
| C=C(Cl)C(=C)CC(BC)CC | 27.8 | 70.9 |